Calculated barriers (gas phase, no zero-point energy; machine-learned potential, ±0.6 kcal/mol)

From [SiH3]CN1CCCNC1=S
→ [SiH3]CN1CCCN=C1S: barrier 37.5 kcal/mol
→ C1CNC2S[SiH2]CN2C1: barrier 42.6 kcal/mol
→ C=[SiH2].SC1=NCCCN1: barrier 75.5 kcal/mol
→ C[SiH2]N1CCCNC1=S: barrier 76.3 kcal/mol
→ C=CCNC(=S)NC[SiH3]: barrier 82.2 kcal/mol
→ [SiH3]CNCCCN=C=S: barrier 82.5 kcal/mol
→ C=CCN/C(S)=N/C[SiH3]: barrier 86.4 kcal/mol
→ C=CCN(C[SiH3])C(=N)S: barrier 86.4 kcal/mol
→ S=C1NCC2CN1C[SiH2]2.[H][H]: barrier 91.4 kcal/mol
→ C=NC(=S)N(CC)C[SiH3]: barrier 118.6 kcal/mol